Computed barriers for different R in [R]c1ccco1 with bromide (gas phase, no zero-point energy; relative to the pair in contact; closed-shell steps only; lowest routes found; from a machine-learned potential, ±2 kJ/mol)

R = chloro: Clc1ccco1.[Br-] → [O-]/C=C\C=C(/Cl)Br

barrier, kJ/mol
[Br-].c1ccoc1 → [O-]/C=C\C=C\Br: 212
OCCc1ccco1.[Br-] → [O-]/C=C\C=C(\Br)CCO: 220
CCc1ccco1.[Br-] → CC/C(Br)=C\C=C/[O-]: 235
CC(C)c1ccco1.[Br-] → CC(C)/C(Br)=C\C=C/[O-]: 244
Cc1ccco1.[Br-] → C/C(Br)=C\C=C/[O-]: 244
N#CCc1ccco1.[Br-] → N#CC/C(Br)=C\C=C/[O-]: 251
NCc1ccco1.[Br-] → NC/C(Br)=C\C=C/[O-]: 263
Fc1ccco1.[Br-] → [O-]/C=C\C=C(/F)Br: 265
Clc1ccco1.[Br-] → [O-]/C=C\C=C(/Cl)Br: 265
CC(=O)c1ccco1.[Br-] → C/C([O-])=C(Br)/C=C\C=O: 288